Calculated reactions, lowest barriers found (electronic energies, gas phase; products apart; closed-shell steps only; ±3 kJ/mol)

{
  "reactant": "O=C(Br)C(=O)C(F)CO",
  "reactions_kj_mol": [
    {
      "product": "Br.O=C1OCC(F)C1=O",
      "barrier": 107,
      "reaction_energy": 14,
      "type": "loss of hydrogen bromide"
    },
    {
      "product": "O=C(Br)C(F)CO.[C-]#[O+]",
      "barrier": 126,
      "reaction_energy": -12,
      "type": "loss of carbon monoxide"
    },
    {
      "product": "C=O.O=C(Br)/C(O)=C\\F",
      "barrier": 185,
      "reaction_energy": 119,
      "type": "loss of formaldehyde"
    },
    {
      "product": "O=C1[C@H](F)CO[C@]1(O)Br",
      "barrier": 195,
      "reaction_energy": -2
    },
    {
      "product": "F.O=C(Br)C(=O)/C=C/O",
      "barrier": 281,
      "reaction_energy": 3,
      "type": "loss of hydrogen fluoride"
    },
    {
      "product": "O=C(Br)/C(O)=C(\\F)CO",
      "barrier": 312,
      "reaction_energy": 27,
      "type": "[1,3] hydrogen shift"
    }
  ]
}

---

{
  "reactant": "C#C[C@](C)(Cl)[Si@@H](C)CC=C",
  "reactions_kj_mol": [
    {
      "product": "C#CC(=C)[SiH](C)CC=C.Cl",
      "barrier": 213,
      "reaction_energy": 61,
      "type": "loss of hydrogen chloride"
    },
    {
      "product": "C=C=C(C)Cl.C=CC[SiH]=C",
      "barrier": 267,
      "reaction_energy": 219
    },
    {
      "product": "C/C(Cl)=C1\\CC=CC[SiH]1C",
      "barrier": 327,
      "reaction_energy": -150
    },
    {
      "product": "C#CC(C)(Cl)[SiH]1CCCC1",
      "barrier": 417,
      "reaction_energy": -50
    }
  ]
}

---

{
  "reactant": "C[C@H]1N[C@H](O)N1C",
  "reactions_kj_mol": [
    {
      "product": "CNC(C)NC=O",
      "barrier": 155,
      "reaction_energy": -106
    },
    {
      "product": "CC(N)N(C)C=O",
      "barrier": 161,
      "reaction_energy": -112
    },
    {
      "product": "C/N=C\\O.CC=N",
      "barrier": 212,
      "reaction_energy": 23,
      "type": "retro-[2+2] cycloaddition"
    },
    {
      "product": "C/C=N/C.N=CO",
      "barrier": 230,
      "reaction_energy": 0,
      "type": "retro-[2+2] cycloaddition"
    }
  ]
}

---

{
  "reactant": "CC/C(=C\\F)N(C)C",
  "reactions_kj_mol": [
    {
      "product": "CC/C(=[C-]\\F)[NH+](C)C",
      "barrier": 256,
      "reaction_energy": 235,
      "type": "[1,3] hydrogen shift"
    },
    {
      "product": "C/C=C(\\[CH-]F)[NH+](C)C",
      "barrier": 301,
      "reaction_energy": 255,
      "type": "[1,3] hydrogen shift"
    },
    {
      "product": "C/C=C(/[CH-]F)[NH+](C)C",
      "barrier": 310,
      "reaction_energy": 266,
      "type": "[1,3] hydrogen shift"
    },
    {
      "product": "C[C@H]1[C@H](F)[C@H]1N(C)C",
      "barrier": 346,
      "reaction_energy": 35
    }
  ]
}